[1,3] hydrogen shift: 6 computed examples (gas phase, electronic energies; closed-shell steps only; ±0.7 kcal/mol)

(barrier, reaction energy; kcal/mol)
NC(=O)C(=O)CCC(=O)CO → N=C(O)C(=O)CCC(=O)CO: 50.4, 13.4
C=CC(=O)CCC(=O)[Si](C)(C)C → C=C/C(O)=C/CC(=O)[Si](C)(C)C: 73.8, 7.8
CC(C)C1=[O+]C(CO)C=C1 → CC(C)C1=CCC(C=[OH+])O1: 49.5, 23.0
CN(C)C(=O)CCC=O → CN(C)/C(O)=C/CC=O: 64.8, 21.1
N#CCC(=O)CCC=O → N#CCC(=O)C/C=C\O: 78.2, 8.0
N#CCC(=O)CCC(=O)S → N#CCC(=O)CCC(O)=S: 33.8, 4.5